Isomers by computed energy, kcal/mol (gas phase, electronic energies; best shapes found; machine-learned potential, ±0.6 kcal/mol)

isomer,energy
O=C(O)c1noc(CO)n1,0.0
O=C(O)C1=NO/C(=C\O)N1,24.2
O=C([O-])c1noc(CO)[nH+]1,31.1
O=Nc1nc(CO)oc1O,45.4

isomer,energy
CC1(Br)CCOCC1,0.0
C[C@H]1CCO[C@@H](Br)C1,2.0
BrCC1CCOCC1,3.7
CCC(CBr)CC=O,5.2
BrC1CCCOCC1,8.2
C=CC(CBr)CCO,19.9

isomer,energy
CCC(C)C(=O)Cl,0.0
CCC(=O)CCCl,6.4
CCC(=O)C(C)Cl,6.6
CC/C(O)=C(/C)Cl,17.6

isomer,energy
S=CCSSS,0.0
S/C=C(/S)SS,6.0
SS[C@H]1S[C@H]1S,7.3
SS[C@H]1S[C@@H]1S,7.5
S=CC(S)SS,7.8